Calculated reactions and barriers (gas phase, no zero-point energy; products apart)

reactant: CC(=C1[CH2:2][C:3]1=S)[CH3:1]
product: CC(C([CH3:2])=[C:3]=S)=[CH2:1]
bonds: broken C1-H4, C2-C3; formed C2-H4
barrier: 46.5 ± 0.5 kcal/mol
reaction energy: -21.9 ± 0.5 kcal/mol

reactant: CC(C)=[C:1]1[CH2:2][C:3]1=S
product: CC(C)=[C:1]=[CH:2][CH:3]=S
bonds: broken C1-C3, C2-H4; formed C3-H4
barrier: 65.5 ± 0.6 kcal/mol
reaction energy: -12.3 ± 0.5 kcal/mol

reactant: C[C:2](=C1CC1=[S:3])[CH3:1]
product: C[CH:2]1C2=C(C2)[S:3][CH2:1]1
bonds: broken C1-H4; formed C1-S3, C2-H4
barrier: 66.7 ± 0.5 kcal/mol
reaction energy: 14.2 ± 0.5 kcal/mol

---

reactant: O=[C:1]1C(Br)=C(F)[O:4][CH2:3][CH2:2]1
product: O=[C:1]=C(Br)C(F)=[O:4].[CH2:2]=[CH2:3]
bonds: broken C1-C2, C3-O4
barrier: 49.6 ± 0.6 kcal/mol
reaction energy: 25.3 ± 0.6 kcal/mol

reactant: FC1=C(Br)C(=[O:1])[CH2:2]CO1
product: FC1=C(Br)C([OH:1])=[CH:2]CO1
bonds: broken C2-H3; formed O1-H3
barrier: 66.3 ± 0.6 kcal/mol
reaction energy: 16.4 ± 0.6 kcal/mol

reactant: FC1=C(Br)C(=[O:1])[CH2:2][CH2:3][O:4]1
product: FC(/C(Br)=C1/[O:1][CH:2]1[CH3:3])=[O:4]
bonds: broken C2-H5, C3-O4; formed O1-C2, C3-H5
barrier: 67.3 ± 0.6 kcal/mol
reaction energy: 19.9 ± 0.6 kcal/mol

reactant: O=C1C[CH2:1]O[C:2](F)=[C:3]1Br
product: O=C1C[C@@H:1]2O[C@H:2](F)[C@:3]12Br
bonds: broken C1-H4; formed C1-C3, C2-H4
barrier: 87.1 ± 2.1 kcal/mol
reaction energy: 26.6 ± 0.6 kcal/mol

---

reactant: C#C[C:1](C)([OH:2])[OH:3]
product: C#C[C:1](C)=[O:3].[OH2:2]
bonds: broken C1-O2, O3-H4; formed O2-H4
barrier: 45.0 ± 0.3 kcal/mol
reaction energy: 6.4 ± 0.2 kcal/mol

reactant: C#[C:1][C:2](C)(O)[OH:3]
product: C#[CH:1].C[C:2](O)=[O:3]
bonds: broken C1-C2, O3-H4; formed C1-H4
barrier: 61.5 ± 0.3 kcal/mol
reaction energy: -3.5 ± 0.3 kcal/mol

reactant: C[C:2](O)(C#[CH:1])[OH:3]
product: C[C:2](O)=C=[CH:1][OH:3]
bonds: broken C2-O3; formed C1-O3
barrier: 62.3 ± 0.2 kcal/mol
reaction energy: -0.3 ± 0.2 kcal/mol

reactant: C[C:1]([OH:2])([OH:3])[C:4]#[CH:5]
product: C[C:1](=[O:3])[C:4]([OH:2])=[CH2:5]
bonds: broken C1-O2, O3-H6; formed O2-C4, C5-H6
barrier: 69.5 ± 0.3 kcal/mol
reaction energy: -31.8 ± 0.2 kcal/mol

reactant: C#C[C:1](O)([CH3:2])[OH:3]
product: C#C[C:1](O)=[CH2:2].[OH2:3]
bonds: broken C1-O3, C2-H4; formed O3-H4
barrier: 69.7 ± 0.2 kcal/mol
reaction energy: 15.8 ± 0.2 kcal/mol

reactant: C#C[C:1](O)([OH:2])[CH3:3]
product: C#C[C:1](O)=[O:2].[CH4:3]
bonds: broken C1-C3, O2-H4; formed C3-H4
barrier: 83.8 ± 0.3 kcal/mol
reaction energy: -1.4 ± 0.2 kcal/mol

---

reactant: O=C(O)[C:1](CC(F)F)([OH:2])[OH:3]
product: O=C(O)[C:1](CC(F)F)=[O:3].[OH2:2]
bonds: broken C1-O2, O3-H4; formed O2-H4
barrier: 45.4 ± 0.7 kcal/mol
reaction energy: 9.8 ± 0.7 kcal/mol

reactant: O=[C:3]([C:1](O)(CC(F)F)[OH:2])[OH:4]
product: O[C:1](CC(F)F)=[O:2].[O+]#[C-:3].[OH2:4]
bonds: broken C1-C3, O2-H5, C3-O4; formed O4-H5
barrier: 49.7 ± 0.7 kcal/mol
reaction energy: 8.7 ± 0.7 kcal/mol

reactant: O=C(O)C(O)(O)[CH2:1][CH:2](F)[F:3]
product: O=C(O)C(O)(O)/[CH:1]=[CH:2]/F.[FH:3]
bonds: broken C1-H4, C2-F3; formed F3-H4
barrier: 67.5 ± 0.7 kcal/mol
reaction energy: 21.5 ± 0.7 kcal/mol

reactant: O=C(O)C(O)(O)[CH2:1][CH:2](F)[F:3]
product: O=C(O)C(O)(O)/[CH:1]=[CH:2]\F.[FH:3]
bonds: broken C1-H4, C2-F3; formed F3-H4
barrier: 71.0 ± 0.7 kcal/mol
reaction energy: 24.2 ± 0.7 kcal/mol

reactant: O=C(O)[C:1](O)([OH:2])[CH2:3]C(F)F
product: FC(F)[CH3:3].O=C(O)[C:1](O)=[O:2]
bonds: broken C1-C3, O2-H4; formed C3-H4
barrier: 87.1 ± 0.7 kcal/mol
reaction energy: 2.2 ± 0.7 kcal/mol